Easiest reactions found, calculated (electronic energies, gas phase; reactants and products apart; closed-shell steps only; from a machine-learned potential)

product, barrier, reaction energy (kcal/mol)

Start: C=C1[C@@H]2C=C[C@H]12.CCC1=C(Br)ON1
CCC1=NO[C@]1(Br)[C@@]1(C)[C@H]2C=C[C@H]21	22.3 ± 0.9	-49.2 ± 0.9  (addition)

Start: C=C=N[C@H]1C2=C(OO2)[C@@H]1C
C=C=N[C@H]1C(=O)C(=O)[C@@H]1C	6.5 ± 2.1	-132.0 ± 0.7  (ring opening)

Start: O=C(CO)C(O)CCO
OC[C@]1(O)OCC[C@@H]1O	43.1 ± 0.4	-3.8 ± 0.4
OCC[C@H](O)[C@]1(O)CO1	58.7 ± 0.4	+20.7 ± 0.4
C=CC(=O)CO.C=O.O	71.0 ± 0.5	+34.0 ± 0.4
O/C=C(/O)C(O)CCO	72.7 ± 0.4	+10.8 ± 0.4  ([1,3] hydrogen shift)
O.O=C(/C=C/CO)CO	75.1 ± 0.4	+13.2 ± 0.4  (loss of water)
CO.O=C1OCCC1O	78.3 ± 0.4	+2.4 ± 0.4  (loss of methanol)
OCC/C(O)=C(\O)CO	79.4 ± 0.4	+9.6 ± 0.4  ([1,3] hydrogen shift)
C=O.CC(O)C(=O)CO	99.3 ± 0.4	+19.5 ± 0.4  (loss of formaldehyde)
C=O.O=CC(O)CCO	108.4 ± 0.4	+25.2 ± 0.4  (loss of formaldehyde)

Start: O=C(CO)C(O)C1CCC1
O[C@H](C1CCC1)[C@]1(O)CO1	60.6 ± 0.4	+19.4 ± 0.4
C=C.C=CC(O)C(=O)CO	68.8 ± 2.0	+23.7 ± 0.4  (retro-[2+2] cycloaddition)
OC/C(O)=C(\O)C1CCC1	74.6 ± 0.4	+12.8 ± 0.4  ([1,3] hydrogen shift)
CO.O=CC1CCC1.[C-]#[O+]	75.1 ± 0.5	+24.0 ± 0.4
CCCC(C=O)C(=O)CO	85.3 ± 0.4	-11.7 ± 0.4
C1CCC1.O=CC(=O)CO	91.9 ± 0.4	+23.2 ± 0.4
O=CC1CCC1.O=CCO	97.6 ± 0.4	+21.0 ± 0.4

Start: C=C1ONSC1CC
C=C([O-])C(CC)[S+]=N	21.3 ± 2.1	+13.8 ± 2.1  (ring opening)
C=C.CC1=CSNO1	63.9 ± 0.6	+25.5 ± 0.6  (loss of ethylene)

Start: C=CO[C@]1(C)C[C@H]1O
C=C(C)C(O)CC=O	51.5 ± 0.4	-24.8 ± 0.3
C=C1CC1O.CC=O	57.6 ± 0.3	+20.5 ± 0.3  (loss of acetaldehyde)
CC1=CC1O.CC=O	57.9 ± 0.4	+25.1 ± 0.3  (loss of acetaldehyde)
CC1=C(O)C1.CC=O	61.5 ± 0.3	+28.1 ± 0.3  (loss of acetaldehyde)
C=C1CC1O.C=CO	77.8 ± 0.3	+29.8 ± 0.3
C[C@@]1(CC=O)C[C@H]1O	80.9 ± 2.0	-16.8 ± 0.3  ([1,3] shift of a group)